Substitution at carbon, calculated barrier and reaction energy (gas phase, no zero-point energy; relative to the pair in contact; products in contact; closed-shell steps only; ±0.03 eV)

barrier, reaction energy in eV
CN(C)/C=C/C=O.[Cl-]>>C/N=C/C=C/[O-].CCl  1.84  +1.32
CN(C)/C=C/S(C)=O.[Cl-]>>CCl.CN(C)/C=C/S[O-]  1.85  +1.36
CN(C)/C=C/S(C)(=O)=O.[Br-]>>C/N=C\C=S(C)(=O)[O-].CBr  1.90  +1.56
CN(C)/C=C/c1cccs1.[Br-]>>CBr.C[N-]/C=C/c1cccs1  2.04  +1.76
CN(C)C=C=O.[C-]#N>>CC#N.C[N-]C=C=O  2.09  +0.39
CN(C)/C=C/C(F)F.[Br-]>>CBr.C[N-]/C=C/C(F)F  2.16  +1.83
C=CN(C)C.[Br-]>>C=C[N-]C.CBr  2.20  +2.06
CN(C)/C=C/CO.[N-]=[N+]=[N-]>>CN=[N+]=[N-].C[N-]/C=C/CO  2.30  +1.53
CN(C)/C=C/CC(=O)O.[Br-]>>CBr.C[N-]/C=C/CC(=O)O  2.33  +2.20
CN(C)/C=C/S.[Cl-]>>CN(C)/C=C/Cl.[SH-]  2.69  +1.23
CN(C)/C=C\S(C)=O.O=N[O-]>>CN(C)/C=C/ON=O.CS[O-]  2.75  +1.01
C=C[O-].CSC=C=O>>C=COC.O=C=C[S-]  2.78  +0.08
CS/C=C/N(C)C.[Cl-]>>CN(C)/C=C/Cl.C[S-]  2.87  +1.55
CN(C)/C=C/C(F)(F)F.[Cl-]>>CCl.C[N-]/C=C/C(F)(F)F  3.62  +1.68
CC(C)C=C=O.[Br-]>>C#C[O-].CC(C)Br  3.83  +1.86